Computed reactions and their energies (gas phase, no zero-point energy; reactants and products apart; closed-shell steps only)

Reactant: CN(Br)CN
Product: CN(N)CBr
Reaction energy: -10 ± 1 kJ/mol

---

Reactant: C=CC(=O)CC1CCC1.C=[N+](C)[O-]
Product: CN1CC(C(=O)CC2CCC2)CO1
Reaction energy: -119 ± 4 kJ/mol

---

Reactant: C=CC(=O)CC(C)=O.C=CC=C
Product: C=CC1CCC=C(CC(C)=O)O1
Reaction energy: -106 ± 2 kJ/mol

Reactant: C=CC(=O)CC(C)=O.C=CC=C
Product: C=CC(=C)C/C=C(\O)CC(C)=O
Reaction energy: -71 ± 2 kJ/mol

Reactant: C=CC(=O)CC(C)=O.C=CC=C
Product: C=C=CCC(O)(C=C)CC(C)=O
Reaction energy: 2 ± 2 kJ/mol

Reactant: C=CC(=O)CC(C)=O.C=CC=C
Product: C=C=CCOC(C)CC(=O)C=C
Reaction energy: 59 ± 2 kJ/mol

---

Reactant: C=CC(=O)COC(C)=O
Product: C=C1OCCC(=O)CO1
Reaction energy: 86 ± 2 kJ/mol

Reactant: C=CC(=O)COC(C)=O
Product: C=C=C1COC(C)(O)O1
Reaction energy: 135 ± 2 kJ/mol

Reactant: C=CC(=O)COC(C)=O
Product: C=O.CC(=O)CC=C=O
Reaction energy: 141 ± 2 kJ/mol

Reactant: C=CC(=O)COC(C)=O
Product: C=CC(=O)COC(=C)O
Reaction energy: 114 ± 2 kJ/mol

Reactant: C=CC(=O)COC(C)=O
Product: C=C=O.C=CC(=O)CO
Reaction energy: 155 ± 2 kJ/mol

Reactant: C=CC(=O)COC(C)=O
Product: C=C(C(C)=O)C(=O)CO
Reaction energy: 38 ± 2 kJ/mol